Loss of ethane: 9 computed examples (gas phase, electronic energies; products apart; closed-shell steps only)

(barrier, reaction energy; kcal/mol)
- CCC(S)C1(CN)CC1 → CC.NCC1(C=S)CC1: 77.0 ± 0.6, 17.4 ± 0.6
- C/C=C(/CC)C(C)(O)CC → C=C/C(CC)=C(\C)O.CC: 77.3 ± 2.0, 14.7 ± 0.4
- CCC(S)(S)C(F)C#CO → CC.OC#CC(F)C(=S)S: 77.9 ± 0.7, 16.9 ± 0.7
- CCCSC(C)(O)CC → CC.CCCSC(C)=O: 88.3 ± 0.6, 1.9 ± 0.6
- CCC(O)CCOC → CC.COCCC=O: 91.5 ± 0.3, 16.2 ± 0.3
- CCC(N)(CC)[SiH2]C → CC.CCC(=N)[SiH2]C: 100.1 ± 0.6, 15.2 ± 0.6
- CCC(=N)N(C)C1(C)C=C1 → CC.CN(C#N)C1(C)C=C1: 104.1 ± 0.7, 15.7 ± 0.7
- CC[C@@H](C)O[C@H](N)CC → CC.CCC(C)OC=N: 104.4 ± 0.6, 10.2 ± 0.6
- CCC(C)(C)C(C)C(C)=C=O → C=C(C)C(C)C(C)=C=O.CC: 111.1 ± 0.4, 20.0 ± 0.5